Calculated reaction energies (gas phase, electronic energies; reactants and products apart; closed-shell steps only; from a machine-learned potential)

# C=CC=C.O=Cc1ccncc1
  C1=CCC(c2ccncc2)OC1   energy change -98 ± 4 kJ/mol
  C=C[C@H]1C[C@H]2C=N[C@@H]1C=C2C=O   energy change -24 ± 4 kJ/mol
  O=C[C@]12C=CN=C[C@H]1CC=CC2   energy change -35 ± 4 kJ/mol
  C=C[C@H]1C[C@H]2C=NC=CC2=CO1   energy change 10 ± 4 kJ/mol
  C/C=C\Cc1cc(C=O)ccn1   energy change -104 ± 4 kJ/mol
  C=C/C=C/C1C=NCC=C1C=O   energy change 20 ± 4 kJ/mol
  C=C=CCOCc1ccncc1   energy change 46 ± 4 kJ/mol
# C=CC=C.N#CCC=O
  N#CCC1CC=CCO1   energy change -118 ± 3 kJ/mol
  O=CCC1=NCC=CC1   energy change -104 ± 3 kJ/mol
  C=CC(C)O/C=C\C#N   energy change -46 ± 3 kJ/mol
  C/C=C\CC(=O)CC#N   energy change -123 ± 3 kJ/mol
  C=C=CCC(O)CC#N   energy change -21 ± 3 kJ/mol
  C=CCCO/C=C\C#N   energy change -36 ± 3 kJ/mol
  C=CCCN=C=CC=O   energy change 4 ± 3 kJ/mol
  C=C=CCC(=N)CC=O   energy change 15 ± 3 kJ/mol
  C=CC(CC#N)CC=O   energy change -97 ± 3 kJ/mol
# C=CC=C.O=Cc1ccccc1
  O=CC1=C[C@H]2CC=CC[C@H]2C=C1   energy change -40 ± 2 kJ/mol
  C/C=C\CC(=O)c1ccccc1   energy change -108 ± 2 kJ/mol
  C/C=C\Cc1cccc(C=O)c1   energy change -96 ± 2 kJ/mol
  C=CC(=C)C1C=CCC(C=O)=C1   energy change 35 ± 2 kJ/mol
  C=CC(=C)C1(C=O)C=CCC=C1   energy change 71 ± 2 kJ/mol
# C=CC=C.C=O
  C1=CCOCC1   energy change -119 ± 1 kJ/mol
  C/C=C\CC=O   energy change -118 ± 1 kJ/mol
  C=C=CCCO   energy change -26 ± 1 kJ/mol
  C=CCCC=O   energy change -116 ± 1 kJ/mol
  C=C=CCOC   energy change 21 ± 1 kJ/mol
# C=CC=C.COCC=O
  COCC1CC=CCO1   energy change -107 ± 2 kJ/mol
  C=CC(C)O/C=C/OC   energy change -28 ± 2 kJ/mol
  C/C=C\CC(=O)COC   energy change -118 ± 2 kJ/mol
  C=C=CCC(O)COC   energy change -22 ± 2 kJ/mol
  C=C[C@H](C)[C@H](C=O)OC   energy change -97 ± 2 kJ/mol
  C/C=C\CC(C=O)OC   energy change -97 ± 2 kJ/mol
  C=CC(CC=O)COC   energy change -97 ± 2 kJ/mol
# C=CC=C.O=Cc1cccs1
  C1=CCC(c2cccs2)OC1   energy change -84 ± 3 kJ/mol
  O=C[C@]12CC=CC[C@H]1C=CS2   energy change -75 ± 3 kJ/mol
  O=CC1=C[C@H]2CC=CC[C@H]2S1   energy change -86 ± 3 kJ/mol
  C=C[C@H]1C[C@]2(C=O)C=C[C@H]1S2   energy change -1 ± 3 kJ/mol
  C=C=CCC(O)c1cccs1   energy change 8 ± 3 kJ/mol
# C=CC=C.O=CC(F)(F)F
  FC(F)(F)C1CC=CCO1   energy change -138 ± 3 kJ/mol
  C=C=CCC(O)C(F)(F)F   energy change -46 ± 3 kJ/mol
  C/C=C\CC(=O)C(F)(F)F   energy change -119 ± 3 kJ/mol
  FC(F)(F)[C@H]1C[C@H]2C[C@H]2O1   energy change -91 ± 3 kJ/mol
  C=C=CCOCC(F)(F)F   energy change 5 ± 3 kJ/mol
  C=C[C@H]1CO[C@@H]1C(F)(F)F   energy change -46 ± 3 kJ/mol
# C=CC=C.NC(=O)C=O
  NC1(C=O)CC=CCO1   energy change -32 ± 3 kJ/mol
  C=CC(CN)C(=O)C=O   energy change -3 ± 3 kJ/mol
  C/C=C\CNC(=O)C=O   energy change -71 ± 3 kJ/mol
  C=CCCOC(=N)C=O   energy change 3 ± 3 kJ/mol
# C#CCC=O.C=CC=C
  O=CCC1=CCC=CC1   energy change -252 ± 2 kJ/mol
  C#C/C=C\OC(C)C=C   energy change -43 ± 2 kJ/mol
  C#CCC(=O)C/C=C\C   energy change -118 ± 2 kJ/mol
  C#CCC(O)CC=C=C   energy change -16 ± 2 kJ/mol
# C=CC=C.CS(=O)(=O)C=O
  C=CC1CO1.CS(=O)C=O   energy change 108 ± 3 kJ/mol
# C=C/C=C/OC.O=CS
  CO[C@H]1C=CC[C@H](S)O1   energy change -91 ± 3 kJ/mol
  CO[C@H]1C=CCO[C@@H]1S   energy change -54 ± 3 kJ/mol
  COC/C=C\CC(=O)S   energy change -83 ± 3 kJ/mol
  C/C=C\C(OC)C(=O)S   energy change -96 ± 3 kJ/mol
  COC=C=CCC(O)S   energy change 30 ± 3 kJ/mol
  C=C=C[C@H](OC)[C@@H](O)S   energy change 31 ± 3 kJ/mol
# C=C/C=C/OC.CP(C)C=O
  CO[C@H]1C=CC[C@H](P(C)C)O1   energy change -124 ± 3 kJ/mol
  C=C[C@H](C=O)[C@H](OC)P(C)C   energy change -65 ± 3 kJ/mol
  CO[C@H]1C=CCO[C@H]1P(C)C   energy change -82 ± 3 kJ/mol
  C/C=C\C(OC)C(=O)P(C)C   energy change -99 ± 3 kJ/mol
  C=C=C[C@H](OC)[C@H](O)P(C)C   energy change 10 ± 3 kJ/mol